Lowest calculated barriers found (gas phase, no zero-point energy; reactants and products apart; closed-shell steps only; machine-learned potential)

{"reactant": "N=C1CC2C=C([SiH3])C(F)=C=C12", "reactions_kcal_mol": [{"product": "N=C1CC2=C1C(F)=C([SiH3])C=C2", "reaction_energy": -66, "barrier": 39, "error": 1}, {"product": "N#CC[C@H]1C#C[C@H](F)C([SiH3])=C1", "reaction_energy": -6, "barrier": 60, "error": 1}, {"product": "N#CCC1C=C=C(F)C([SiH3])=C1", "reaction_energy": -16, "barrier": 86, "error": 1}, {"product": "N=C1[C@H]2[C@@H]3C=C([SiH3])C(F)=C[C@@]132", "reaction_energy": -19, "barrier": 95, "error": 1}]}

* * *

{"reactant": "O=CN1CNC1=S", "reactions_kcal_mol": [{"product": "C=[NH+]/C([S-])=N/C=O", "reaction_energy": 20, "barrier": 44, "error": 1, "type": "ring opening"}, {"product": "C=NC=O.N=C=S", "reaction_energy": 17, "barrier": 48, "error": 1, "type": "retro-[2+2] cycloaddition"}, {"product": "O=CN1CN=C1S", "reaction_energy": 15, "barrier": 57, "error": 1, "type": "[1,3] hydrogen shift"}]}

* * *

{"reactant": "CC(O)C1(N)OC(=S)O1", "reactions_kcal_mol": [{"product": "CC(O)C(N)=O.O=C=S", "reaction_energy": -30, "barrier": 13, "error": 1, "type": "retro-[2+2] cycloaddition"}]}

* * *

{"reactant": "C=C(O)OC1(N)CCS1", "reactions_kcal_mol": [{"product": "C=C=O.NC(=O)CCS", "reaction_energy": -12, "barrier": 15, "error": 1, "type": "loss of ketene"}, {"product": "CC(=O)O.N=C1CCS1", "reaction_energy": -19, "barrier": 20, "error": 1, "type": "loss of acetic acid"}, {"product": "CC(=O)O.NC1=CCS1", "reaction_energy": -9, "barrier": 28, "error": 1, "type": "loss of acetic acid"}, {"product": "C=C(O)O.N=C1CCS1", "reaction_energy": 8, "barrier": 28, "error": 1}]}

* * *

{"reactant": "C=C1P(C#CC)C1(C)N", "reactions_kcal_mol": [{"product": "C=C(P=C=CC)C(C)=N", "reaction_energy": -13, "barrier": 27, "error": 1}, {"product": "C=C(N)C(=C)P=C=CC", "reaction_energy": -9, "barrier": 33, "error": 1}, {"product": "C#CC(C)(N)P=C=CC", "reaction_energy": 12, "barrier": 53, "error": 1}]}

* * *

{"reactant": "C/C=C(\\C)C=N.C1CNSC1", "reactions_kcal_mol": [{"product": "CCC(C)(C=N)N1CCCS1", "reaction_energy": -12, "barrier": 42, "error": 2, "type": "addition"}, {"product": "C[C@H]([C@@H](C)C=N)[C@H]1CCNS1", "reaction_energy": -19, "barrier": 80, "error": 1, "type": "addition"}]}

* * *

{"reactant": "C=C1[C@H]([C@@H](C)CN)N1C", "reactions_kcal_mol": [{"product": "C=C1NC[C@H](C)[C@@H]1NC", "reaction_energy": -32, "barrier": 41, "error": 1}, {"product": "C=C[C@@H](N=C)[C@@H](C)CN", "reaction_energy": -18, "barrier": 70, "error": 1}, {"product": "C=C(C)C1C(=C)N1C.N", "reaction_energy": 14, "barrier": 70, "error": 1, "type": "loss of ammonia"}, {"product": "C=C/C(=N\\C)C(C)CN", "reaction_energy": -24, "barrier": 85, "error": 1}]}

* * *

{"reactant": "N[C@H](S)O[C@H]1N=NCN1", "reactions_kcal_mol": [{"product": "[NH3+][C@H]([S-])O[C@H]1N=NCN1", "reaction_energy": 18, "barrier": 31, "error": 1, "type": "[1,3] hydrogen shift"}, {"product": "NC=S.OC1N=NCN1", "reaction_energy": 1, "barrier": 33, "error": 1}, {"product": "N=COC1N=NCN1.S", "reaction_energy": 9, "barrier": 34, "error": 1, "type": "loss of hydrogen sulfide"}, {"product": "N=CS.OC1N=NCN1", "reaction_energy": 12, "barrier": 43, "error": 1}, {"product": "NC(O)S.c1nnc[nH]1", "reaction_energy": -16, "barrier": 50, "error": 1}]}

* * *

{"reactant": "CNC1=C(C)C(N=O)=CC1", "reactions_kcal_mol": [{"product": "CNC1=CCC(N=O)=C1C", "reaction_energy": -7, "barrier": 32, "error": 1, "type": "[1,5] hydrogen shift"}, {"product": "CNC1C=CC(N=O)=C1C", "reaction_energy": 5, "barrier": 35, "error": 1, "type": "[1,5] hydrogen shift"}, {"product": "C/N=C1/CCC(N=O)=C1C", "reaction_energy": -3, "barrier": 82, "error": 2, "type": "[1,5] hydrogen shift"}, {"product": "CNC1=C2CON=C2CC1", "reaction_energy": -19, "barrier": 101, "error": 1}]}

* * *

{"reactant": "OC/C(O)=C(/O)S", "reactions_kcal_mol": [{"product": "C=C(O)C(O)=S.O", "reaction_energy": -7, "barrier": 27, "error": 1, "type": "loss of water"}, {"product": "OC[C@]1(O)S[C@H]1O", "reaction_energy": 0, "barrier": 43, "error": 1}, {"product": "O.OCC(O)=C=S", "reaction_energy": 25, "barrier": 45, "error": 1, "type": "loss of water"}, {"product": "C=C(O)C(=O)S.O", "reaction_energy": -8, "barrier": 48, "error": 1, "type": "loss of water"}, {"product": "OCC(O)C(O)=S", "reaction_energy": -11, "barrier": 50, "error": 1, "type": "[1,3] hydrogen shift"}, {"product": "O=C=C(O)CO.S", "reaction_energy": 27, "barrier": 59, "error": 1, "type": "loss of hydrogen sulfide"}]}

* * *

{"reactant": "CSN/C=C\\NNCF", "reactions_kcal_mol": [{"product": "CS/N=C/C=N.NCF", "reaction_energy": -14, "barrier": 41, "error": 1}]}

* * *

{"reactant": "O=C(S)C/C=C(\\S)OCCl", "reactions_kcal_mol": [{"product": "OC(=S)C/C=C(\\S)OCCl", "reaction_energy": 3, "barrier": 32, "error": 1, "type": "[1,3] hydrogen shift"}, {"product": "O=C(S)CCC(=S)OCCl", "reaction_energy": -18, "barrier": 48, "error": 1, "type": "[1,3] hydrogen shift"}, {"product": "C=CC(=S)OCCl.O=CS", "reaction_energy": 13, "barrier": 53, "error": 1}]}